Isomers by computed energy, eV (gas phase, electronic energies; best shapes found; ±0.016 eV)

CC(=O)C=N  0.00
CC1=CNO1  2.62
CC1[C]NO1  3.84